Calculated reactions and barriers (gas phase, electronic energies; relative to separate molecules; products apart, ions in contact; closed-shell steps only)

Br[CH2:1]Br.O[BH2:2] → O[BH:2][CH:1](Br)Br.[H:3][H:4] (exchange): broken C1–H3, B2–H4; formed C1–B2, H3–H4; ΔE = -1 ± 1 kcal/mol, activation energy 42 ± 1 kcal/mol

Br[CH2:1]Br.[BH2:2][OH:3] → Br[CH:1](Br)[BH2-:2][OH2+:3] (addition): broken C1–H4; formed C1–B2, H4–O3; ΔE = 8 ± 1 kcal/mol, activation energy 51 ± 1 kcal/mol

Br[CH2:1][Br:2].[BH2:3][OH:4] → Br[CH2:1][OH+:4][BH2-:3][Br:2] (two become one): broken C1–Br2; formed C1–O4, Br2–B3; ΔE = 2 ± 1 kcal/mol, activation energy 56 ± 1 kcal/mol

B[OH:3].Br[CH2:1][Br:2] → B[O:3][CH2:1]Br.[BrH:2] (exchange): broken C1–Br2, O3–H4; formed C1–O3, Br2–H4; ΔE = 6 ± 1 kcal/mol, activation energy 58 ± 1 kcal/mol

Br[CH2:1][Br:2].O[BH2:3] → Br[CH3:1].O[BH:3][Br:2] (exchange): broken C1–Br2, B3–H4; formed C1–H4, Br2–B3; ΔE = -38 ± 1 kcal/mol, activation energy 60 ± 1 kcal/mol

C[S:2](=O)([CH2:1]Br)=[O:3].[ClH:4] → Br[CH2:1][Cl:4].C[S:2](=O)[OH:3] (exchange): broken C1–S2, Cl4–H5; formed C1–Cl4, O3–H5; ΔE = 12 ± 1 kcal/mol, activation energy 65 ± 1 kcal/mol

O=[S:1](CBr)([CH3:2])=[O:3].[ClH:4] → O=[S:1](CBr)[OH:3].[CH3:2][Cl:4] (exchange): broken S1–C2, Cl4–H5; formed C2–Cl4, O3–H5; ΔE = 10 ± 1 kcal/mol, activation energy 67 ± 1 kcal/mol

C[S:1](=O)(CBr)=[O:2].[ClH:3] → C[S:1](=O)CBr.[OH:2][Cl:3] (exchange): broken S1–O2, Cl3–H4; formed O2–Cl3, O2–H4; ΔE = 54 ± 1 kcal/mol, activation energy 73 ± 1 kcal/mol

BrC[CH:1]1[CH2:2][O:3]1.N=[N+]=[N-:4] → BrC[CH:1]=[O:3].N=N[N:4]=[CH2:2] (exchange): broken C1–C2, C2–O3; formed C2–N4; ΔE = 1 ± 1 kcal/mol, activation energy 52 ± 1 kcal/mol

C1OC1[CH2:1][Br:2].N=[N+]=[N-:3] → N=N/[N:3]=[CH:1]\C1CO1.[BrH:2] (exchange): broken C1–Br2, C1–H4; formed C1–N3, Br2–H4; ΔE = 15 ± 1 kcal/mol, activation energy 60 ± 2 kcal/mol

BrCC1[CH2:1][O:2]1.N=[N+:3]=[N-:4] → N=[N+:3]1[O:2]C(CBr)[CH2:1][N-:4]1 (two become one): broken C1–O2; formed C1–N4, O2–N3; ΔE = 8 ± 1 kcal/mol, activation energy 62 ± 1 kcal/mol

BrC[CH:1]1C[O:2]1.N=[N+]=[N-:3] → N=N[N:3]1[CH:1](CBr)C[O:2]1 (two become one): broken C1–O2; formed C1–N3, O2–N3; ΔE = 22 ± 1 kcal/mol, activation energy 68 ± 1 kcal/mol

BrC[CH:1]1C[O:2]1.N=[N+]=[N-:3] → N=[N+]=[N:3][CH:1](CBr)C[O-:2] (two become one): broken C1–O2; formed C1–N3; ΔE = 51 ± 2 kcal/mol, activation energy 73 ± 2 kcal/mol

CC=C=[C:2]=CN=[CH2:1] → CC=C=[C:2]1C=N[CH2:1]1 (ring closure (ring of 4)): formed C1–C2; ΔE = -3 ± 1 kcal/mol, activation energy 32 ± 1 kcal/mol

C[CH:2]=C=C=CN=[CH2:1] → C[CH:2]1C#CC=N[CH2:1]1 (ring closure (ring of 6)): formed C1–C2; ΔE = 12 ± 1 kcal/mol, activation energy 35 ± 1 kcal/mol

C(=C=C[CH3:2])=CN=[CH2:1] → C(#C/C=N\[CH3:1])C=[CH2:2] ([1,7] hydrogen shift): broken C2–H3; formed C1–H3; ΔE = -9 ± 1 kcal/mol, activation energy 42 ± 1 kcal/mol

C1N[NH:4]C1=[NH:3].OC/N=C\[C:2]#[N:1] → OC/N=C\[C:2](=[NH:1])[NH:3]C1=[N:4]NC1 (addition): broken N4–H5; formed N1–H5, C2–N3; ΔE = -16 ± 1 kcal/mol, activation energy 24 ± 1 kcal/mol

C1NN[C:4]1=[NH:3].OC/N=[CH:2]\C#[N:1] → OCN=[C:2]=C=[N:1][C:4]1([NH2:3])CNN1 (addition): broken C2–H5; formed N1–C4, H5–N3; ΔE = 29 ± 1 kcal/mol, activation energy 43 ± 1 kcal/mol

CCC1CS[CH2:1][O:2]C=[C:3]1O → CC[C@@H]1CS[CH2:1][C@:3]1(O)C=[O:2] ([1,3] shift of a group): broken C1–O2; formed C1–C3; ΔE = -23 ± 1 kcal/mol, activation energy 50 ± 2 kcal/mol

CCC1CSCO[CH:1]=C1[OH:2] → CCC1CSCO[CH2:1]C1=[O:2] ([1,3] hydrogen shift): broken O2–H3; formed C1–H3; ΔE = -12 ± 1 kcal/mol, activation energy 55 ± 1 kcal/mol

OC1=[CH:4]OCSC[CH:3]1[CH2:2][CH3:1] → OC1=[CH:3]CSCO[CH2:4]1.[CH2:1]=[CH2:2] (loss of ethylene): broken C1–H5, C2–C3; formed C4–H5; ΔE = 27 ± 1 kcal/mol, activation energy 66 ± 1 kcal/mol

CC[CH:1]1CSCOC=[C:2]1[OH:3] → CC[C:1]1=[C:2]=COCSC1.[OH2:3] (loss of water): broken C1–H4, C2–O3; formed O3–H4; ΔE = 34 ± 1 kcal/mol, activation energy 80 ± 1 kcal/mol

CC[CH:1]1CSCOC=[C:2]1[OH:3] → CC[CH2:1]CSCOC=[C:2]=[O:3] (rearrangement): broken C1–C2, O3–H4; formed C1–H4; ΔE = 22 ± 1 kcal/mol, activation energy 92 ± 1 kcal/mol

COC(C=[CH2:3])=[CH2:2].FC(F)[CH2:1]Br → CO/C(=C/[CH2:3][CH:1](Br)C(F)F)[CH3:2] (addition): broken C1–H4; formed C1–C3, H4–C2; ΔE = -23 ± 1 kcal/mol, activation energy 54 ± 1 kcal/mol

COC(C=[CH2:3])=[CH2:2].F[CH:1](F)CBr → CO/C(=C/[CH3:3])[CH2:2][C:1](F)(F)CBr (addition): broken C1–H4; formed C1–C2, H4–C3; ΔE = -24 ± 1 kcal/mol, activation energy 61 ± 2 kcal/mol

C=C(OC)[CH:2]=[CH2:3].F[CH:1](F)CBr → C=C(OC)[CH2:2][CH2:3][C:1](F)(F)CBr (addition): broken C1–H4; formed C1–C3, H4–C2; ΔE = -27 ± 1 kcal/mol, activation energy 91 ± 1 kcal/mol

C[C:2](=O)[O:1]CBr.F[B:3](F)[F:4] → C[C:2](=O)[F:4].F[B:3](F)[O:1]CBr (exchange): broken O1–C2, B3–F4; formed O1–B3, C2–F4; ΔE = 11 ± 1 kcal/mol, activation energy 25 ± 1 kcal/mol

CC(=O)O[CH2:1]Br.F[B:2](F)[F:3] → CC(=O)O[CH:1](Br)[B:2](F)F.[FH:3] (exchange): broken C1–H4, B2–F3; formed C1–B2, H4–F3; ΔE = 34 ± 1 kcal/mol, activation energy 67 ± 1 kcal/mol

O[C:1](CBr)=[O:2].[BrH:3] → O[C:1](CBr)([OH:2])[Br:3] (addition): broken Br3–H4; formed C1–Br3, O2–H4; ΔE = 2 ± 1 kcal/mol, activation energy 19 ± 1 kcal/mol

O=[C:1](CBr)[OH:2].[BrH:3] → O=[C:1](CBr)[Br:3].[OH2:2] (exchange): broken C1–O2, Br3–H4; formed C1–Br3, O2–H4; ΔE = 8 ± 1 kcal/mol, activation energy 27 ± 1 kcal/mol

BrCC[NH2:1].O[CH:3]=[O:2] → O[CH:3]([NH:1]CCBr)[OH:2] (addition): broken N1–H4; formed N1–C3, H4–O2; ΔE = -2 ± 1 kcal/mol, activation energy 33 ± 1 kcal/mol

BrCC[NH2:1].O=[CH:2][OH:3] → O=[CH:2][NH:1]CCBr.[OH2:3] (exchange): broken N1–H4, C2–O3; formed N1–C2, H4–O3; ΔE = -6 ± 1 kcal/mol, activation energy 39 ± 1 kcal/mol

BrCC[NH2:1].O=[CH:2][OH:3] → BrCC[NH2:1].[O+]#[C-:2].[OH2:3] (loss of water): broken N1–H4, C2–O3, C2–H5; formed N1–H5, H4–O3; ΔE = 9 ± 1 kcal/mol, activation energy 43 ± 1 kcal/mol

N[CH2:1]CBr.O[CH:3]=[O:2] → N[CH:1](CBr)[CH:3](O)[OH:2] (addition): broken C1–H4; formed C1–C3, H4–O2; ΔE = -7 ± 1 kcal/mol, activation energy 82 ± 1 kcal/mol

BrCC[C:1]#[N:2].N[OH:3] → N[O:3][C:1](CCBr)=[NH:2] (addition): broken O3–H4; formed C1–O3, N2–H4; ΔE = -12 ± 1 kcal/mol, activation energy 50 ± 1 kcal/mol

BrCC[C:1]#[N:2].O[NH2:3] → O[NH:3][C:1](CCBr)=[NH:2] (addition): broken N3–H4; formed C1–N3, N2–H4; ΔE = -13 ± 1 kcal/mol, activation energy 50 ± 1 kcal/mol

N#C[CH2:3][CH2:1][Br:2].O[NH2:4] → N#C[CH:3]=[CH2:1].O[NH3+:4].[Br-:2] (loss of bromide): broken C1–Br2, C3–H5; formed H5–N4; ΔE = -4 ± 1 kcal/mol, activation energy 57 ± 1 kcal/mol

CN[C@@:1]1([Cl:2])CCN=C[C@H]1C → C/[NH+]=[C:1]1\CCN=CC1C.[Cl-:2] (dissociation): broken C1–Cl2; ΔE = 5 ± 1 kcal/mol, activation energy 17 ± 1 kcal/mol

CN[C@@:1]1([Cl:2])CCN=C[C@H:3]1C → CN[C:1]1=[C:3](C)C=NCC1.[ClH:2] (loss of hydrogen chloride): broken C1–Cl2, C3–H4; formed Cl2–H4; ΔE = 15 ± 1 kcal/mol, activation energy 20 ± 1 kcal/mol

CN[C@@]1(Cl)C[CH2:1]N=C[C@H:2]1[CH3:3] → CNC1(Cl)C[CH:1]=NC=[CH:2]1.[CH4:3] (loss of methane): broken C1–H4, C2–C3; formed C3–H4; ΔE = 20 ± 1 kcal/mol, activation energy 83 ± 1 kcal/mol

CN[C@@]1(Cl)CCN=[CH:1][C@H:2]1C → CNC(Cl)(CC[N+]#[C-:1])[CH2:2]C (rearrangement): broken C1–C2, C1–H3; formed C2–H3; ΔE = 19 ± 1 kcal/mol, activation energy 87 ± 1 kcal/mol

C[NH:1][C@@:2]1(Cl)CCN=C[C@H:3]1C → C/[N:1]=[C:2](\Cl)CC/N=C\[CH2:3]C (rearrangement): broken N1–H4, C2–C3; formed C3–H4; ΔE = 16 ± 1 kcal/mol, activation energy 107 ± 1 kcal/mol